Ring opening, calculated (gas phase, no zero-point energy)

reaction energy in eV
CC1=C=C(Cl)OCN1 → C=[NH+]C(C)=C=C([O-])Cl: +0.02 ± 0.03
CSC1=C(CF)N1 → CS[C]C(=N)CF: -0.63 ± 0.02
FC1=CC2(F)NN2O1 → [O-]/C(F)=C\C1(F)N=[NH+]1: -0.31 ± 0.02
SCC1=CNC1 → C=C(C=N)CS: -0.96 ± 0.02
C=C=C1NC1C=O → C=C=C=[NH+]/C=C/[O-]: +0.53 ± 0.02
O[C@H]1CO[C@@]1(F)C=S → [OH+]=CCO/C(F)=C/[S-]: +1.84 ± 0.09